Calculated reactions, lowest barriers found (electronic energies, gas phase; relative to separate molecules; closed-shell steps only)

reactant: N#C[C@H]1C[C@@H]1C#CBr
product: N#C/C=C/CC#CBr
barrier: 56.7 ± 2.1 kcal/mol
reaction energy: -6.8 ± 0.6 kcal/mol

reactant: N#C[C@H]1C[C@@H]1C#CBr
product: N#C[C@@]12C[C@@H]1/C2=C\Br
barrier: 82.1 ± 2.1 kcal/mol
reaction energy: 7.0 ± 0.6 kcal/mol

reactant: N#C[C@H]1C[C@@H]1C#CBr
product: N#C[C@H]1[C@@H]2/C(=C/Br)[C@H]12
barrier: 87.4 ± 2.1 kcal/mol
reaction energy: 8.5 ± 0.6 kcal/mol

reactant: N#C[C@H]1C[C@@H]1C#CBr
product: N#C/C=C/C=C=CBr
barrier: 88.0 ± 2.1 kcal/mol
reaction energy: -15.5 ± 0.6 kcal/mol

reactant: N#C[C@H]1C[C@@H]1C#CBr
product: C=C(C#N)C=C=CBr
barrier: 93.5 ± 0.6 kcal/mol
reaction energy: -13.5 ± 0.6 kcal/mol

reactant: N#C[C@H]1C[C@@H]1C#CBr
product: N=C=C1CC1C#CBr
barrier: 105.5 ± 0.6 kcal/mol
reaction energy: 36.7 ± 0.6 kcal/mol

reactant: N#C[C@]12N[C@H]1CO2
product: N#CC1=[NH+][CH-]CO1
barrier: 31.5 ± 2.1 kcal/mol
reaction energy: -1.7 ± 0.5 kcal/mol

reactant: N#C[C@]12N[C@H]1CO2
product: C=CNC(=O)C#N
barrier: 36.5 ± 2.1 kcal/mol
reaction energy: -50.1 ± 0.5 kcal/mol

reactant: N#C[C@]12N[C@H]1CO2
product: N#CC1=NC1CO
barrier: 53.9 ± 0.5 kcal/mol
reaction energy: -5.6 ± 0.5 kcal/mol

reactant: CCSBCCl.[O-]C1=C=[NH+]CO1
product: CCS[BH-](CCl)OC1=C=[NH+]CO1
barrier: -1.8 ± 0.8 kcal/mol
reaction energy: -3.3 ± 0.8 kcal/mol

reactant: CCSBCCl.[O-]C1=C=[NH+]CO1
product: CCSB(CCl)OC1=CNCO1
barrier: 8.2 ± 0.9 kcal/mol
reaction energy: -59.0 ± 0.8 kcal/mol

reactant: CCSBCCl.[O-]C1=C=[NH+]CO1
product: CCSB(CCl)OC1[C]NCO1
barrier: 13.6 ± 0.8 kcal/mol
reaction energy: -37.3 ± 0.8 kcal/mol

reactant: CCSBCCl.[O-]C1=C=[NH+]CO1
product: CCSB(CCl)C1NCOC1=O
barrier: 15.7 ± 0.8 kcal/mol
reaction energy: -64.2 ± 0.8 kcal/mol

reactant: CCSBCCl.[O-]C1=C=[NH+]CO1
product: CCSB[C@H](Cl)[C@H]1NCOC1=O
barrier: 21.1 ± 0.8 kcal/mol
reaction energy: -56.3 ± 0.8 kcal/mol

reactant: CCSBCCl.[O-]C1=C=[NH+]CO1
product: O=C1OCNC1CCSBCCl
barrier: 24.4 ± 0.9 kcal/mol
reaction energy: -54.7 ± 0.8 kcal/mol